Isomers by computed energy, kcal/mol (gas phase, electronic energies; best shapes found; machine-learned potential, ±0.6 kcal/mol)

C/C=C/[C@@]1(C)S[C@H]1C  0.0
C/C=C/C(C)=C(\C)S  0.6
C=CC[C@@]1(C)S[C@H]1C  2.8
C=C/C=C(\C)C(C)S  4.1
C=C(/C=C\C)C(C)S  7.3
C[C@@H](S)[C@@]1(C)C=CC1  15.1

---

C/C(C#N)=N/NC(=O)F  0.0
C/C(C#N)=[NH+]\N=C(/[O-])F  10.7
CC(=C=N)/N=N/C(=O)F  36.8
CC1(/N=N/C(=O)F)C=N1  54.7

---

CCC(=O)CBr  0.0
CCC(Br)C=O  3.9
C/C=C(\Br)CO  13.7
C/C=C(/Br)CO  15.4
CCC1(Br)CO1  23.9

---

C=C1N=CC(N)C1=O  0.0
NCC1=NC=CC1=O  4.7
O=C1CC=NC12CN2  10.1
[NH2+]=CC1N=CC=C1[O-]  18.2